Calculated relative energies of isomers, kJ/mol (electronic energies, gas phase; best shapes found; ±3 kJ/mol)

isomer,energy
C=C1C=C(C(=S)Cl)[C]N1,0
CC=C=NC#CC(=S)Cl,80
S=C(Cl)C#CNC1=CC1,180
S=C(Cl)C#CN1[C@@H]2C[C@@H]21,229
S=C(Cl)/C=[C-]/[NH+]=C1C=C1,290

isomer,energy
NCC1CC(=NS)C1,0
SN[C@]12C[C@H](CN1)C2,14
C=CCNC(=C)NS,21
NCC1C=C(NS)C1,36
S[N-][C@]12C[C@H](C[NH2+]1)C2,169

isomer,energy
C1=NC=C2ON=C2S1,0
O=NC1=C=CN=CS1,128
O=NC#C/C=N\C=S,187

isomer,energy
CB1CN1C(C)C,0
C=BN(C)C(C)C,24
CBCN=C(C)C,48
C[BH-]1C=[N+]1C(C)C,78

isomer,energy
CCC1=C(Br)CC=C1C,0
CCC1=C(C)CC=C1Br,4
CCC1=C(C)C=CC1Br,6
CC#CC/C(Br)=C/CC,143
CC=C=C(Br)C/C=C/C,154

isomer,energy
C=C1CN=C(OC)C=C(C)C1,0
C=C1CN=C(OC)[C@@H]2[C@H](C)[C@H]12,31
C=C1CN=C(OC)[C@@H]2C[C@@H]2C1,44
C=C1C=NC(OC)=CC(C)C1,45